Loss of formaldehyde, calculated (electronic energies, gas phase; reactants and products apart; closed-shell steps only; ±0.6 kcal/mol)

reaction energy in kcal/mol
C=C(ON)C(N)(S)CO | C/C(ON)=C(\N)S.C=O | +19
CC1=C[C@@H](C)[C@@H](C)N1CO | C=O.CC1=C[C@@H](C)[C@@H](C)N1 | +19
CCN(C)N(C)CO | C=O.CCN(C)NC | +18
C=CC(OC)C(=C=O)CC | C/C=C/C(=C=O)CC.C=O | +5
CON(/C=C(\C)Br)C(C)=O | C/C(Br)=C\N=C(/C)O.C=O | -17
CCSC(=C=N)CO | C=O.CCSC#CN | +31
COCC#CC(C)CO | C=C=CC(C)CO.C=O | +11
C=C(N=O)C(=C=S)OC | C=C(C#CS)N=O.C=O | +21
CC(O)C(C)(C)C(=C=O)CO | C=O.CC(O)C(C)(C)C=C=O | +19
N#COCOC1=C(N)CO1 | C=O.NC1=C(N=C=O)OC1 | -8
CCC(O)/C=C(/C)CO | C/C=C/C(O)CC.C=O | +19
CNC1=C[C@@H](Cl)[C@@]1(C)COC | C=O.CNC1=CC(Cl)C1(C)C | +11
OCCCBr | C=O.CCBr | +19
C=C(N)C(CO)CSC | C=C(N)CCSC.C=O | +19
COC1(C)CCCNC1 | C=O.CC1CCCNC1 | +12
CCO.FC(F)(F)OCBr | C=O.CC(O)Br.FC(F)F | +14